Isomers, calculated energies in eV (gas phase, no zero-point energy; best shapes found; machine-learned potential, ±0.014 eV)

CN(C)CC(=O)Cl < CN(C)C(Cl)C=O < CN(C)/C=C(/O)Cl < CN(C)C1(Cl)CO1
0.00, 0.35, 0.96, 1.14

---

C/C=C/c1ccco1 < C=CCc1ccco1 < C=C/C=C1/C=CCO1 < C=C/C=C1\C=CCO1 < C=CC1C=CC(=C)O1 < C=C=CC(=O)CC=C < C=C[C@@H]1[C@H]2C=CO[C@@H]12 < C1=CC2(C=CC2)OC1 < C=CCC=C=CC=O < C=C1CC12C=CCO2 < C1=C[C@@]23C[C@@H]2C[C@@H]1O3 ≈ C1=C[C@@]23C[C@H]2C[C@H]1O3
0.00, 0.25, 0.62, 0.66, 0.79, 1.37, 1.41, 1.45, 1.54, 2.02, 2.23, 2.23